Calculated reactions, lowest barriers found (gas phase, no zero-point energy; products apart; from a machine-learned potential)

{"reactant": "CC1=CNSC1", "reactions_kcal_mol": [{"product": "C=C(C)/C=[NH+]\\[S-]", "reaction_energy": 13, "barrier": 31, "error": 1, "type": "ring opening"}, {"product": "CC1(C=N)CS1", "reaction_energy": -1, "barrier": 46, "error": 2, "type": "[1,3] shift of a group"}, {"product": "CC1[C]NSC1", "reaction_energy": 26, "barrier": 60, "error": 1, "type": "[1,2] hydrogen shift"}, {"product": "Cc1cnsc1.[H][H]", "reaction_energy": 2, "barrier": 64, "error": 1, "type": "loss of hydrogen"}]}

{"reactant": "C=CC(F)S/N=C/C", "reactions_kcal_mol": [{"product": "CC(C/C=C/F)N=S", "reaction_energy": 17, "barrier": 32, "error": 2, "type": "[3,3] sigmatropic shift"}, {"product": "C=C=CS/N=C/C.F", "reaction_energy": 24, "barrier": 66, "error": 1, "type": "loss of hydrogen fluoride"}, {"product": "C=CNSC(F)C=C", "reaction_energy": 7, "barrier": 68, "error": 1, "type": "[1,3] hydrogen shift"}]}